Calculated start, saddle point and product (electronic energies, gas phase; machine-learned potential, ±0.6 kcal/mol)

C[C@@]12ON[C@@H]1[C@H]2S → CC1(C=S)CNO1

14
reactant, positions in Å
C -0.6 1.6 0.5
C 0.1 0.2 0.4
O 0.7 -0.3 1.6
N 0.4 -1.7 1.2
C -0.2 -1.1 -0.1
C 0.8 -0.3 -0.8
S 0.3 0.3 -2.4
H -1.0 1.9 -0.5
H 0.1 2.3 0.8
H -1.4 1.5 1.2
H -0.3 -1.9 1.8
H -1.1 -1.6 -0.5
H 1.8 -0.6 -0.7
H 0.2 -0.9 -3.0

14
transition state, 58.7 kcal/mol above the reactant
C -0.7 1.3 0.5
C 0.3 0.2 0.2
O 0.7 -0.5 1.4
N -0.1 -1.7 1.2
C -0.3 -1.2 -0.2
C 1.2 0.2 -1.0
S 0.3 0.3 -2.4
H -1.1 1.7 -0.5
H -0.2 2.1 1.0
H -1.5 0.9 1.1
H -1.0 -1.4 1.7
H 0.4 -1.9 -0.9
H 2.2 -0.1 -0.9
H -0.7 -0.5 -1.6

14
product, -14.0 kcal/mol relative to the reactant
C -0.6 1.2 0.4
C 0.2 0.0 -0.0
O 0.9 -0.6 1.1
N 0.0 -1.8 1.0
C -0.5 -1.3 -0.3
C 1.3 0.5 -1.0
S 1.1 0.5 -2.6
H -1.2 1.6 -0.5
H -0.0 2.0 0.8
H -1.3 0.9 1.2
H -0.7 -1.6 1.7
H -0.1 -1.8 -1.2
H 2.2 0.9 -0.6
H -1.6 -1.2 -0.4

Bond lengths, start to saddle to product (Å; atoms in order): C5–C6 1.51, 2.16, 2.59; S7–H14 1.34, 1.58, 3.85; C5–H14 3.00, 1.59, 1.09


CCP(N)C(N)(Cl)CC → CCC(N)=P(=[NH2+])CC.[Cl-] (dissociation)

23
reactant, positions in Å
C -0.0 3.2 -0.6
C 0.4 1.8 -0.2
P -1.0 0.7 -0.1
N -1.6 0.5 -1.7
C -0.2 -1.0 0.0
N -1.2 -1.9 -0.1
Cl 1.1 -1.2 -1.4
C 0.6 -1.1 1.3
C 1.1 -2.5 1.6
H -0.7 3.6 0.2
H 0.8 3.9 -0.6
H -0.5 3.3 -1.5
H 1.1 1.5 -1.0
H 0.9 1.8 0.7
H -0.9 0.5 -2.4
H -2.4 1.1 -1.9
H -0.8 -2.9 -0.1
H -1.8 -1.8 -0.9
H 1.4 -0.4 1.3
H -0.1 -0.8 2.1
H 0.3 -3.2 1.7
H 1.7 -2.5 2.5
H 1.8 -2.8 0.8

23
transition state, 13.9 kcal/mol above the reactant
C -0.1 3.2 -0.5
C 0.2 1.7 -0.0
P -1.3 0.8 0.1
N -1.8 0.5 -1.5
C -0.5 -0.9 0.3
N -0.7 -1.8 -0.5
Cl 1.7 -1.6 -1.9
C 0.6 -1.0 1.4
C 1.0 -2.5 1.6
H -0.8 3.7 0.2
H 0.8 3.7 -0.6
H -0.6 3.1 -1.5
H 0.9 1.2 -0.7
H 0.7 1.8 1.0
H -1.1 0.5 -2.2
H -2.7 1.0 -1.8
H -0.0 -2.5 -0.7
H -1.4 -1.6 -1.3
H 1.4 -0.5 1.0
H 0.3 -0.5 2.3
H 0.2 -3.1 1.9
H 1.7 -2.5 2.4
H 1.5 -2.9 0.7

23
product, 6.6 kcal/mol relative to the reactant
C -0.7 3.3 -0.1
C 0.0 1.9 -0.1
P -1.1 0.5 -0.0
N -1.7 0.5 -1.6
C 0.1 -0.8 -0.1
N 0.2 -1.6 -1.1
Cl 2.3 -3.5 -1.1
C 1.0 -1.1 1.1
C 0.5 -2.3 1.8
H -1.3 3.4 0.9
H -0.0 4.1 -0.1
H -1.4 3.3 -0.9
H 0.7 1.8 -1.0
H 0.7 1.9 0.8
H -1.3 1.0 -2.3
H -2.7 0.5 -1.7
H 1.0 -2.4 -1.2
H -0.5 -1.4 -1.9
H 2.0 -1.3 0.7
H 1.1 -0.2 1.7
H -0.6 -2.1 2.1
H 1.1 -2.4 2.7
H 0.6 -3.2 1.2

Bond lengths, start to saddle to product (Å; atoms in order): C5–Cl7 1.90, 3.19, 3.57


C/N=C1/C(=O)S[C@@H](O)[C@@H]1C → C/N=C(/C(O)=S)C(C)C=O

19
reactant, positions in Å
C -1.5 2.1 -0.4
N -1.2 0.9 -1.2
C -0.4 0.0 -0.8
C -0.1 -1.2 -1.7
O -0.8 -1.5 -2.7
S 1.3 -2.1 -1.1
C 1.7 -0.9 0.2
O 2.8 -0.1 -0.2
C 0.4 -0.1 0.5
C -0.4 -0.8 1.6
H -0.9 2.1 0.6
H -1.3 3.0 -0.9
H -2.5 2.0 -0.1
H 2.0 -1.4 1.1
H 2.6 0.2 -1.1
H 0.7 0.9 0.9
H -0.7 -1.8 1.2
H 0.1 -0.9 2.5
H -1.3 -0.2 1.8

19
transition state, 46.8 kcal/mol above the reactant
C -2.1 1.5 -0.1
N -1.5 0.5 -1.0
C -0.4 -0.1 -0.8
C 0.2 -1.1 -1.7
O 0.9 -0.5 -2.6
S 0.4 -2.6 -1.0
C 1.8 -0.5 0.1
O 2.6 -0.2 -0.9
C 0.5 0.2 0.4
C -0.0 -0.4 1.7
H -1.3 1.9 0.6
H -2.4 2.3 -0.7
H -2.9 1.1 0.5
H 2.3 -1.2 0.8
H 1.9 -0.1 -1.8
H 0.8 1.2 0.5
H -0.2 -1.4 1.6
H 0.7 -0.2 2.5
H -0.9 0.1 2.0

19
product, 8.9 kcal/mol relative to the reactant
C -0.8 2.2 -0.6
N -0.6 1.0 -1.3
C -0.0 -0.0 -0.7
C 0.1 -1.3 -1.5
O -0.3 -1.1 -2.8
S 0.8 -2.7 -1.0
C 1.8 -0.6 0.9
O 2.8 -0.0 0.4
C 0.4 -0.1 0.8
C -0.6 -0.9 1.6
H 0.2 2.7 -0.3
H -1.3 2.9 -1.2
H -1.3 2.1 0.3
H 2.0 -1.5 1.6
H -0.6 -0.1 -2.8
H 0.5 0.9 1.1
H -0.7 -1.9 1.3
H -0.3 -0.8 2.7
H -1.6 -0.4 1.6

Bond lengths, start to saddle to product (Å; atoms in order): S6–C7 1.82, 2.74, 3.01; O8–H15 0.96, 1.13, 4.63; O5–H15 4.11, 1.31, 0.98